Calculated reaction path (gas phase, electronic energies; ±0.6 kcal/mol)

CCB(S)C=C(C)C → C=C(C)C.CCB=S

Reactant (Å):
C -2.50 0.73 -0.94
C -1.30 1.44 -1.58
B 0.03 1.19 -0.76
S 0.90 2.66 -0.20
C 0.55 -0.25 -0.54
C 0.97 -0.86 0.58
C 1.00 -0.21 1.93
C 1.38 -2.30 0.59
H -3.40 0.87 -1.53
H -2.70 1.12 0.06
H -2.31 -0.34 -0.85
H -1.52 2.50 -1.70
H -1.14 1.04 -2.58
H 1.96 2.07 0.35
H 0.51 -0.89 -1.43
H 0.42 -0.80 2.64
H 0.61 0.81 1.93
H 2.03 -0.19 2.32
H 1.40 -2.71 -0.42
H 2.37 -2.41 1.03
H 0.70 -2.89 1.19

Transition state (Å), 47.4 kcal/mol above it:
C -2.43 0.56 -0.90
C -1.31 1.36 -1.57
B -0.00 1.45 -0.70
S 0.89 2.81 -0.06
C 0.78 -0.04 -0.51
C 1.01 -0.71 0.64
C 0.99 -0.08 1.99
C 1.35 -2.17 0.62
H -3.31 0.51 -1.54
H -2.73 1.03 0.03
H -2.12 -0.46 -0.68
H -1.64 2.38 -1.79
H -1.06 0.90 -2.54
H 1.37 1.09 -0.37
H 0.88 -0.58 -1.45
H 0.42 -0.72 2.68
H 0.57 0.92 1.98
H 2.01 -0.02 2.38
H 1.41 -2.57 -0.39
H 2.31 -2.33 1.12
H 0.60 -2.73 1.18

Product (Å), at 8.2 kcal/mol:
C -2.18 0.66 -0.19
C -1.49 1.62 -1.16
B -0.48 2.55 -0.47
S 0.56 3.54 0.27
C 1.55 -0.35 -0.91
C 1.21 -0.93 0.24
C 1.37 -0.24 1.56
C 0.64 -2.32 0.30
H -2.90 0.03 -0.72
H -2.72 1.20 0.59
H -1.46 0.01 0.29
H -2.23 2.24 -1.68
H -0.96 1.06 -1.93
H 1.95 0.65 -0.93
H 1.44 -0.87 -1.86
H 0.42 -0.21 2.10
H 1.72 0.78 1.43
H 2.07 -0.78 2.19
H 0.60 -2.78 -0.69
H 1.25 -2.96 0.95
H -0.36 -2.31 0.72

Changing bonds at start, saddle and product (Å; atoms numbered as listed): B3–C5 1.55, 1.69, 3.57; S4–H14 1.34, 1.81, 3.43; C5–H14 2.87, 1.28, 1.08


CCC1=C(C=S)S1 → CCC(=S)C=C=S

Reactant (Å):
C -1.55 -1.13 0.70
C -0.80 -0.69 -0.55
C -0.05 0.56 -0.32
C 1.08 1.18 -0.20
C 2.49 1.23 -0.22
S 3.40 -0.10 -0.50
S -0.43 2.26 0.07
H -2.24 -0.35 1.03
H -2.12 -2.03 0.49
H -0.85 -1.34 1.51
H -1.51 -0.50 -1.36
H -0.10 -1.45 -0.88
H 2.95 2.19 -0.03

Transition state (Å), 25.9 kcal/mol above it:
C -1.58 -0.94 0.73
C -0.91 -0.51 -0.57
C -0.03 0.70 -0.34
C 1.32 0.54 -0.30
C 2.62 0.66 -0.23
S 4.14 0.05 -0.29
S -0.58 2.25 -0.08
H -2.16 -0.13 1.14
H -2.24 -1.79 0.54
H -0.83 -1.24 1.46
H -1.66 -0.21 -1.31
H -0.32 -1.32 -1.00
H 2.53 1.77 0.01

Product (Å), at -28.3 kcal/mol:
C -0.99 -1.08 0.58
C -0.67 -0.28 -0.69
C -0.16 1.09 -0.34
C 1.24 1.21 0.04
C 2.08 0.18 0.03
S 3.04 -1.03 0.02
S -1.13 2.40 -0.33
H -1.76 -0.57 1.16
H -1.36 -2.07 0.32
H -0.11 -1.20 1.21
H -1.57 -0.17 -1.29
H 0.07 -0.81 -1.28
H 1.62 2.17 0.34

Bond lengths, start to saddle to product (Å; atoms in order): C4–S7 1.88, 2.55, 2.68; C5–H13 1.09, 1.13, 2.07; C4–H13 2.13, 1.74, 1.08